[R]CN=C=S with acetaldehyde enolate (addition): calculated barriers against R (electronic energies, gas phase; relative to the pair in contact; lowest routes found; machine-learned potential, ±0.7 kcal/mol)

R = 4-methylphenyl: C=C[O-].Cc1ccc(CN=C=S)cc1 → C=CO/C([S-])=N\Cc1ccc(C)cc1

| R | barrier (kcal/mol) | reaction energy (kcal/mol) |
|---|---|---|
| acetoxy | 1 | -19 |
| trifluoromethoxy | 2 | -18 |
| propargyl | 5 | -10 |
| dimethylphosphino | 7 | -7 |
| ethyl | 7 | -7 |
| 2-oxopropyl | 8 | -8 |
| cyclobutyl | 8 | -9 |
| tert-butyl | 9 | -7 |
| H | 9 | -8 |
| dimethylamino | 10 | -10 |
| 4-methylphenyl | 10 | -8 |
| cyclopropyl | 11 | -7 |
| isopropenyl | 11 | -9 |